Easiest reactions found, calculated (gas phase, no zero-point energy; reactants and products apart)

**C/N=C(\N)C=O.N[C@@H]1[C@H]2P[C@@H]12**
1. CN1P[C@@H]2[C@@H](N)[C@@H]2[C@@H](O)C1=N; energy change -187 ± 3 kJ/mol   activation energy 118 ± 3 kJ/mol
2. C[N+](=P/[C@@H]1C[C@H]1N)/C(N)=C/[O-]; energy change -72 ± 3 kJ/mol   activation energy 169 ± 3 kJ/mol
**CN(C)/C=C/S**
1. CN(C)C1CS1; energy change -4 ± 2 kJ/mol   activation energy 174 ± 2 kJ/mol
2. CN(C)CC=S; energy change 21 ± 2 kJ/mol   activation energy 258 ± 2 kJ/mol  ([1,3] hydrogen shift)
3. C[NH+](C)C1[CH-]S1; energy change 240 ± 2 kJ/mol   activation energy 344 ± 2 kJ/mol
4. C#CN(C)C.S; energy change 166 ± 2 kJ/mol   activation energy 388 ± 2 kJ/mol  (loss of hydrogen sulfide)
**BrC/C=C/CBr.S=C1NSSS1**
1. BrCCC(CBr)SC1=NSSS1; energy change -100 ± 4 kJ/mol   activation energy 83 ± 4 kJ/mol  (addition)
**C#C/N=C/CO.C[C@@H]1N[C@H]1SN**
1. C#CN(CCO)S(=N)C1NC1C; energy change 61 ± 4 kJ/mol   activation energy 200 ± 9 kJ/mol  (addition)
**CC[C@@]1(N)C(CN=O)=C[C@@H]1O**
1. CC/C(N)=C(/C=C/O)CN=O; energy change -47 ± 3 kJ/mol   activation energy 137 ± 3 kJ/mol  (ring opening)
2. CC[C@]1(N)[C@@H](O)[C@@H]2ON=C[C@@H]21; energy change -123 ± 3 kJ/mol   activation energy 235 ± 3 kJ/mol
**C#CC1NN1.CCC=C=N**
1. C=C(C(C#N)CC)C1NN1; energy change -272 ± 3 kJ/mol   activation energy 93 ± 3 kJ/mol  (addition)
2. CCC(C#N)/C=C/C1NN1; energy change -279 ± 3 kJ/mol   activation energy 100 ± 3 kJ/mol  (addition)